Computed reactions, easiest found (electronic energies, gas phase; products apart; from a machine-learned potential, ±0.6 kcal/mol)

Reactant: CN[C@@]1(SC)CO[C@H]1C
Product: C/N=C1\COC1C.CS
Barrier: 47.5 kcal/mol
Reaction energy: +17.2 kcal/mol

Reactant: CN[C@@]1(SC)CO[C@H]1C
Product: C=C(NC)SC.CC=O
Barrier: 64.6 kcal/mol
Reaction energy: +0.5 kcal/mol

Reactant: CN[C@@]1(SC)CO[C@H]1C
Product: C/C=C(\NC)SC.C=O
Barrier: 66.1 kcal/mol
Reaction energy: +9.6 kcal/mol

Reactant: CN[C@@]1(SC)CO[C@H]1C
Product: C[NH2+][C@@]1(SC)[CH-]O[C@H]1C
Barrier: 74.3 kcal/mol
Reaction energy: +70.1 kcal/mol